Calculated reactions (gas phase, no zero-point energy; closed-shell steps only)

**C=C(C)C1(O)C=C(C)C1(F)F**
1. C=C(C)/C(O)=C\C(C)=C(F)F; Ea = 38.4 ± 0.8 kcal/mol  (ring opening)
2. CC1=CC2(OC2(C)C)C1(F)F; Ea = 67.3 ± 0.8 kcal/mol
3. C=C(C)[C@@]12O[C@@H]1[C@@H](C)C2(F)F; Ea = 78.8 ± 0.8 kcal/mol
4. C=C(C)C1=CC(=C)C1(F)F.O; Ea = 81.1 ± 0.8 kcal/mol  (loss of water)


**O=C=C1SCC[C@@]2(Br)S[C@@H]12**
1. O=C=C1SCCC(=S)C1Br; Ea = 25.5 ± 0.7 kcal/mol
2. O=C=C1SCCC1C(=S)Br; Ea = 54.9 ± 0.7 kcal/mol
3. O=CC1=CSC(Br)=CCS1; Ea = 56.2 ± 0.7 kcal/mol


**CNC1(C)CCOC1**
1. CC1=CCOC1.CN; Ea = 69.2 ± 0.6 kcal/mol  (loss of methylamine)
2. CCC(C)(C=O)NC; Ea = 84.7 ± 2.1 kcal/mol
3. C=CC(C)(CO)NC; Ea = 85.0 ± 0.6 kcal/mol
4. C.C/N=C1\CCOC1; Ea = 86.1 ± 2.1 kcal/mol  (loss of methane)
5. C/N=C(\C)CCOC; Ea = 96.1 ± 0.6 kcal/mol


**C=C1CCOC(=O)C1(C)F**
1. C=C1CCOC(=O)C1=C.F; Ea = 57.4 ± 0.7 kcal/mol  (loss of hydrogen fluoride)
2. C=CC(=C)C(C)(F)C(=O)O; Ea = 69.2 ± 0.7 kcal/mol
3. C=C(CC=O)C(C)(F)C=O; Ea = 72.2 ± 0.7 kcal/mol
4. C#CCCO/C(O)=C(/C)F; Ea = 92.6 ± 0.7 kcal/mol
5. C=C1CCOC1(C)F.[C-]#[O+]; Ea = 102.8 ± 0.7 kcal/mol  (loss of carbon monoxide)